Computed reactant, transition state and product (electronic energies, gas phase; ±0.03 eV)

CC/C=C(\N)C(Cl)CO → C=O.CCC/C(N)=C/Cl (loss of formaldehyde)

Reactant (Å):
C 1.43 0.47 -2.70
C 0.85 -0.62 -1.80
C 0.80 -0.19 -0.37
C -0.29 0.26 0.28
N -1.58 0.27 -0.26
C -0.21 0.60 1.73
Cl -0.94 2.23 2.03
C -0.94 -0.40 2.61
O -0.35 -1.67 2.51
H 2.43 0.74 -2.38
H 1.49 0.13 -3.74
H 0.82 1.37 -2.66
H -0.14 -0.91 -2.16
H 1.47 -1.52 -1.88
H 1.73 -0.19 0.19
H -2.14 1.03 0.10
H -1.61 0.24 -1.26
H 0.83 0.67 2.03
H -0.86 -0.09 3.65
H -2.00 -0.42 2.34
H -0.36 -1.93 1.59

Transition state (Å), 1.60 eV above it:
C 1.23 -0.01 -2.52
C 0.66 -0.98 -1.49
C 0.70 -0.43 -0.07
C -0.23 0.61 0.30
N -1.26 0.95 -0.46
C -0.21 0.95 1.69
Cl -1.24 2.30 2.16
C -0.87 -0.50 2.46
O -0.28 -1.60 2.11
H 2.28 0.21 -2.30
H 1.18 -0.43 -3.53
H 0.70 0.94 -2.53
H -0.36 -1.26 -1.75
H 1.23 -1.91 -1.51
H 1.71 -0.18 0.25
H -1.96 1.57 -0.10
H -1.37 0.56 -1.38
H 0.78 1.06 2.11
H -0.70 -0.16 3.50
H -1.93 -0.38 2.19
H 0.36 -1.22 0.75

Product (Å), at 0.69 eV:
C 1.41 0.53 -2.26
C 0.83 -0.76 -1.69
C 0.60 -0.70 -0.18
C -0.33 0.39 0.24
N -1.63 0.30 -0.22
C 0.07 1.34 1.10
Cl -1.01 2.58 1.64
C -1.12 -0.92 2.94
O -0.68 -2.01 2.65
H 2.35 0.77 -1.77
H 1.59 0.44 -3.33
H 0.73 1.36 -2.10
H -0.11 -1.01 -2.20
H 1.50 -1.60 -1.90
H 1.56 -0.54 0.32
H -2.17 1.15 -0.16
H -1.74 -0.18 -1.09
H 1.06 1.39 1.51
H -0.69 -0.32 3.76
H -1.97 -0.48 2.40
H 0.20 -1.65 0.18

Changing bonds at start, saddle and product (Å; atoms numbered as listed): C6-C8 1.53, 1.77, 3.15; O9-H21 0.96, 1.55, 2.65; C3-H21 2.86, 1.18, 1.09